Calculated reactions, lowest barriers found (gas phase, no zero-point energy; reactants and products apart; closed-shell steps only; from a machine-learned potential)

product, barrier, reaction energy (kcal/mol)

Reactions of C/C([SiH3])=C(/O)C#CCC=S
C/C([SiH3])=C(/O)c1cccs1	39.0 ± 0.7	-50.9 ± 0.7
C=C([SiH3])C(O)=C=CCC=S	45.8 ± 0.7	+2.9 ± 0.7
CC([SiH3])C(=O)C#CCC=S	56.0 ± 0.7	-5.8 ± 0.7
O/C(C#CCC=S)=C/C[SiH3]	76.2 ± 2.1	+2.3 ± 0.7

* * *

Reactions of C[C@@H](O)[C@]1(N)C=CN1C
C/N=C/C=C(/N)C(C)O	14.0 ± 0.6	-23.8 ± 0.7
CC=O.CN1CC=C1N	56.0 ± 0.6	+12.5 ± 0.6

* * *

Reactions of C=C(CS)/C(C)=C\S
C/C(C=S)=C(/C)CS	23.5 ± 0.6	-5.5 ± 0.6
C/C(C=S)=C(\C)CS	42.9 ± 0.6	-5.4 ± 0.6
C=C=C(C)CS.C=S	53.7 ± 0.6	+40.3 ± 0.6

* * *

Reactions of C/C=C\C=N\O.C=C1O[C@@H]2S[C@H]12
C=C[C@@H](/C=N/O)[C@@]1(C)O[C@@H]2S[C@@H]21	35.9 ± 0.8	-24.2 ± 0.8
C[C@H]1S[C@@H]2C=C(C[C@H]1/C=N/O)O2	40.6 ± 0.8	-20.8 ± 0.8
C/C=C\[C@@H](CC1=C2S[C@H]2O1)NO	54.9 ± 0.8	+36.9 ± 0.8

* * *

Reactions of ClC1CCSSS1
S=S1SCCC1Cl	50.7 ± 2.1	+16.2 ± 0.5
C1=CSSSC1.Cl	50.8 ± 0.5	+18.4 ± 0.5
S=[SH]CCC(=S)Cl	53.6 ± 0.5	+39.9 ± 0.5
C=CC(Cl)SSS	64.0 ± 2.1	+20.8 ± 0.5
S=C(Cl)CCSS	78.0 ± 2.1	+18.4 ± 0.5
ClCC1CSSS1	78.0 ± 0.5	+4.9 ± 0.5

* * *

Reactions of CSC(C)(S)C=S
C/C(S)=C/S.C=S	34.7 ± 0.5	+25.7 ± 0.5
CS[C@@]1(C)S[C@@H]1S	34.9 ± 0.5	-0.3 ± 0.5
C/C(S)=C\S.C=S	36.6 ± 0.5	+27.6 ± 0.5
CC(=S)C=S.CS	40.3 ± 0.5	+18.8 ± 0.5
CSSCC(C)=S	48.6 ± 2.1	-8.7 ± 0.5

* * *

Reactions of CC(C)=C(S)CCl
C=C(C)C(=C)S.Cl	45.0 ± 0.5	+16.7 ± 0.5
C=C(S)C(C)(C)Cl	48.6 ± 0.5	-0.8 ± 0.5
CC(C)C(=S)CCl	49.6 ± 0.5	-0.3 ± 0.5
CC(C)=C=S.CCl	80.3 ± 0.5	+24.9 ± 0.5
CC(C)=C=CCl.S	85.4 ± 0.5	+34.2 ± 0.5
C/C(S)=C(\C)CCl	113.2 ± 2.1	-0.3 ± 0.5

* * *

Reactions of CSC(C)CS
CSCC(C)S	61.9 ± 0.5	0.0 ± 0.4
C=CCS.CS	67.7 ± 0.5	+24.8 ± 0.4
CC1CS1.CS	70.2 ± 2.0	+19.8 ± 0.4
C=C(C)SC.S	73.1 ± 0.4	+17.4 ± 0.4
C=S.CCSC	81.0 ± 0.4	+28.3 ± 0.4
CCC(S)SC	93.6 ± 0.4	+0.1 ± 0.4

* * *

Reactions of C#CN(N)C(C)(C=C=C)SS
C=C(C=C=NN)/C=C(\C)SS	25.8 ± 0.8	-37.3 ± 0.8
C=C1[C@@H]2[C@H]1[C]N(N)[C@@]2(C)SS	28.8 ± 0.8	-12.2 ± 0.8
C=C=CC(=C)SS.C=C=NN	43.2 ± 0.8	+3.1 ± 0.8
C=C=C=C(C)SS.C=C=NN	51.1 ± 0.8	+10.3 ± 0.8

* * *

Reactions of CC(=O)O/C(C)=C\C=[NH2+]
CC(=O)/C=C\[NH2+]C(C)=O	25.3 ± 0.6	+15.8 ± 0.6
C=C(O)/C=C\[NH2+]C(C)=O	79.9 ± 0.7	+23.9 ± 0.6
C=C(O)O/C(C)=C\C=[NH2+]	80.1 ± 0.7	+18.6 ± 0.6

* * *

Reactions of FCN/C(F)=C(/F)Cl
C=N/C(F)=C(/F)Cl.F	52.3 ± 0.6	+12.2 ± 0.6
FC/N=C(\F)C(F)Cl	62.5 ± 0.6	-8.9 ± 0.6
F.FCN=C=C(F)Cl	69.9 ± 0.6	+26.6 ± 0.6
FCN[C]C(F)(F)Cl	73.2 ± 0.6	+25.6 ± 0.6

* * *

Reactions of C[SiH2]C1=CNCO1
C[SiH2]C(=O)C1CN1	49.7 ± 0.5	+9.6 ± 0.5
C[SiH2]C1[C]NCO1	56.6 ± 0.5	+28.2 ± 0.5
C[SiH2]C1(C=N)CO1	65.2 ± 0.5	+14.5 ± 0.5